[R]C(C=C)N=C=O: computed barriers against R (gas phase, no zero-point energy; closed-shell steps only; lowest routes found; ±0.02 eV)

R = acetyl: C=CC(N=C=O)C(C)=O → CC(=O)C1C=CC(O)=N1

| R | barrier (eV) | reaction energy (eV) |
|---|---|---|
| fluoromethyl | 3.45 | -0.27 |
| H | 3.46 | -0.24 |
| methyl | 3.46 | -0.22 |
| trifluoromethyl | 3.46 | -0.29 |
| acetyl | 3.48 | -0.23 |
| methylthio | 3.50 | -0.21 |
| trifluoromethoxy | 3.53 | -0.13 |
| fluoro | 3.56 | -0.06 |